Computed reactions, easiest found (gas phase, no zero-point energy; products apart)

Reactant: BC(=C=O)CC(N)N=C
Product: B/C(=C\[O-])CC(N)=[N+]=C
Barrier: 40 ± 1 kcal/mol
Reaction energy: 24 ± 1 kcal/mol

Reactant: BC(=C=O)CC(N)N=C
Product: BC(=C)C(=O)C/N=C/N
Barrier: 41 ± 1 kcal/mol
Reaction energy: 3 ± 1 kcal/mol

Reactant: BC(=C=O)CC(N)N=C
Product: BC1=C(O)NC(N=C)C1
Barrier: 44 ± 1 kcal/mol
Reaction energy: -10 ± 1 kcal/mol

Reactant: BC(=C=O)CC(N)N=C
Product: B[C@@H]1C[C@H](N=C)NC1=O
Barrier: 53 ± 1 kcal/mol
Reaction energy: -13 ± 1 kcal/mol

Reactant: BC(=C=O)CC(N)N=C
Product: B[C@@H]1C[C@@H](N=C)NC1=O
Barrier: 53 ± 1 kcal/mol
Reaction energy: -14 ± 1 kcal/mol

Reactant: BC(=C=O)CC(N)N=C
Product: BC(=C=O)CC=N.C=N
Barrier: 56 ± 1 kcal/mol
Reaction energy: 22 ± 1 kcal/mol

Reactant: BC(=C=O)CC(N)N=C
Product: BC1=CC(N)NCC1=O
Barrier: 64 ± 1 kcal/mol
Reaction energy: -6 ± 1 kcal/mol

Reactant: BC(=C=O)CC(N)N=C
Product: BC1=CCC(N)=NCO1
Barrier: 79 ± 1 kcal/mol
Reaction energy: -1 ± 1 kcal/mol

Reactant: CC/C(=N\O)OCN
Product: C=N.CCC(=O)NO
Barrier: 31 ± 1 kcal/mol
Reaction energy: 14 ± 1 kcal/mol

Reactant: CC/C(=N\O)OCN
Product: CCC(=O)N(O)CN
Barrier: 42 ± 1 kcal/mol
Reaction energy: -9 ± 1 kcal/mol

Reactant: CC/C(=N\O)OCN
Product: C=N.CC/C(O)=N\O
Barrier: 48 ± 1 kcal/mol
Reaction energy: 19 ± 1 kcal/mol

Reactant: CC/C(=N\O)OCN
Product: CC/C(=[NH+]\[O-])OCN
Barrier: 58 ± 1 kcal/mol
Reaction energy: 19 ± 1 kcal/mol

Reactant: CC/C(=N\O)OCN
Product: C.C=C(N=O)OCN
Barrier: 85 ± 1 kcal/mol
Reaction energy: 43 ± 2 kcal/mol